Computed reactant, transition state and product (electronic energies, gas phase; ±0.6 kcal/mol)

CN1CCC1OC#N → CN(C#N)CCC=O

Reactant (Å):
C -1.91 -0.35 -0.37
N -0.48 -0.19 -0.40
C 0.40 -1.34 -0.15
C 1.36 -0.38 0.59
C 0.17 0.57 0.63
O 0.38 1.97 0.30
C 1.02 2.16 -0.80
N 1.61 2.38 -1.78
H -2.22 -0.95 -1.23
H -2.39 0.62 -0.46
H -2.26 -0.84 0.55
H 0.77 -1.83 -1.04
H -0.05 -2.08 0.53
H 2.16 -0.01 -0.05
H 1.76 -0.70 1.55
H -0.36 0.63 1.58

Transition state (Å), 39.8 kcal/mol above it:
C -1.71 -0.12 -0.56
N -0.29 0.12 -0.33
C 0.65 -1.07 -0.23
C 1.30 -0.49 1.04
C 0.32 0.71 0.98
O 0.79 1.85 0.44
C 0.27 1.23 -1.14
N 0.34 1.58 -2.26
H -1.85 -0.45 -1.59
H -2.24 0.81 -0.40
H -2.06 -0.89 0.13
H 1.25 -1.16 -1.13
H 0.06 -1.97 -0.07
H 2.32 -0.16 0.91
H 1.20 -1.13 1.91
H -0.41 0.81 1.79

Product (Å), at -18.1 kcal/mol:
C -1.80 -0.41 -1.19
N -0.55 0.15 -0.68
C 0.28 -0.80 0.07
C 1.36 -0.08 0.84
C 0.78 0.83 1.90
O 1.25 1.88 2.23
C 0.12 0.90 -1.56
N 0.71 1.58 -2.30
H -1.63 -1.26 -1.87
H -2.35 0.36 -1.72
H -2.40 -0.75 -0.35
H 0.71 -1.55 -0.60
H -0.39 -1.31 0.76
H 2.01 0.51 0.19
H 1.98 -0.82 1.35
H -0.13 0.44 2.39

Changing bonds at start, saddle and product (Å; atoms numbered as listed): N2–C5 1.43, 1.56, 2.98; O6–C7 1.29, 1.77, 4.08; N2–C7 2.82, 1.48, 1.34


C=NCC(N)P(F)F → C=NC.N=CP(F)F

Reactant (Å):
C 1.42 2.14 -0.43
N 0.36 1.73 0.14
C -0.35 0.64 -0.51
C -0.39 -0.56 0.44
N 0.91 -1.12 0.80
P -1.30 -1.98 -0.28
F -1.74 -2.66 1.08
F -2.67 -1.24 -0.60
H 1.98 2.95 0.03
H 1.79 1.73 -1.37
H -1.36 0.97 -0.71
H 0.13 0.35 -1.46
H -0.91 -0.27 1.35
H 1.50 -1.21 -0.01
H 1.38 -0.52 1.46

Transition state (Å), 50.1 kcal/mol above it:
C 1.50 1.55 -0.13
N 0.18 1.81 -0.03
C -0.62 1.00 -0.69
C -0.34 -0.63 0.71
N 0.97 -0.72 0.93
P -1.07 -1.85 -0.41
F -1.45 -2.96 0.65
F -2.52 -1.25 -0.57
H 2.16 2.26 0.36
H 1.89 1.12 -1.06
H -1.69 1.16 -0.60
H -0.27 0.45 -1.56
H -0.94 -0.18 1.50
H 1.42 -1.30 0.21
H 1.49 0.47 0.65

Product (Å), at 18.4 kcal/mol:
C 1.32 1.18 -0.72
N 0.09 0.44 -0.93
C -0.48 0.56 -2.06
C -0.06 -0.62 1.88
N 1.17 -0.95 1.86
P -1.30 -1.29 0.70
F -2.13 -2.08 1.81
F -2.27 -0.04 0.64
H 1.18 1.85 0.13
H 1.62 1.75 -1.60
H -1.40 0.01 -2.24
H -0.09 1.18 -2.86
H -0.40 0.06 2.66
H 1.36 -1.59 1.08
H 2.11 0.48 -0.44

Changing bonds at start, saddle and product (Å; atoms numbered as listed): C3–C4 1.53, 2.17, 4.13; N5–H15 1.01, 1.33, 2.87; C1–H15 3.27, 1.32, 1.09